Lowest calculated barriers found (electronic energies, gas phase; reactants and products apart)

**CCS/C(N)=C/NC**
1. C=C.CNCC(N)=S; barrier 175 ± 2 kJ/mol   ΔE = 46 ± 2 kJ/mol  (loss of ethylene)
2. CC[C@@]1(N)S[C@@H]1NC; barrier 272 ± 9 kJ/mol   ΔE = -19 ± 2 kJ/mol
3. CCSC(N)/C=N/C; barrier 285 ± 2 kJ/mol   ΔE = -1 ± 2 kJ/mol

* * *

**CSN(C)CN.O=CC1OO1**
1. CSN(C)CNC(O)C1OO1; barrier 129 ± 3 kJ/mol   ΔE = -65 ± 3 kJ/mol  (addition)

* * *

**C=C=C1[OH+][BH2-]C(O)C1=S**
1. C=C=C1SC1(O)CBO; barrier 213 ± 3 kJ/mol   ΔE = -179 ± 3 kJ/mol
2. C=C=CC(=S)C(O)BO; barrier 238 ± 3 kJ/mol   ΔE = -220 ± 3 kJ/mol
3. C=CC(=C=S)[OH+][BH2-]C=O; barrier 278 ± 3 kJ/mol   ΔE = -12 ± 3 kJ/mol

* * *

**CNC(=C=O)SC(C)(C)O**
1. CC(C)=O.CNC(=S)C=O; barrier 127 ± 3 kJ/mol   ΔE = -62 ± 3 kJ/mol  (loss of acetone)
2. CC(C)=O.CNC([S-])=C=[OH+]; barrier 169 ± 3 kJ/mol   ΔE = 130 ± 3 kJ/mol  (loss of acetone)
3. C=C(C)O.CNC(=S)C=O; barrier 188 ± 3 kJ/mol   ΔE = -16 ± 3 kJ/mol
4. CC(C)=O.CNC(S)=C=O; barrier 204 ± 3 kJ/mol   ΔE = 62 ± 3 kJ/mol  (loss of acetone)
5. C[N-]C(=C=O)[SH+]C(C)(C)O; barrier 278 ± 3 kJ/mol   ΔE = 235 ± 3 kJ/mol  ([1,3] hydrogen shift)